Calculated relative energies of isomers, kcal/mol (gas phase, electronic energies; best shapes found; ±0.6 kcal/mol)

COCC(=S)OCC(C)(C)C  0.0
COC1(OCC(C)(C)C)CS1  6.9
COCC(=S)CC(C)(C)CO  7.3
CO/C=C(/S)OCC(C)(C)C  14.0

O=C(CO)C(F)OC=S  0.0
O/C=C(/O)C(F)OC=S  8.4
OC/C(O)=C(\F)OC=S  15.5
O=CSO/C(=C/F)CO  25.0

O=C(S)C(F)SCNCO  0.0
O=C(S)C(F)SCCNO  28.5
ONCCSC(F)C(O)=S  31.3

FC(CS)ON=C=NS  0.0
FC(CS)O/N=C1/NS1  4.2
FC(CS)ON=C=[NH+][S-]  23.7

CCC(=O)CC(=O)SN  0.0
CCC1(SN)CC(=O)O1  5.4
CCC(=O)CC(=O)[NH2+][S-]  18.1

C/C(=C/C#N)C(C)O  0.0
CC1=CC(=N)C1(C)O  19.9
C/C(O)=C(/C)C=C=N  22.5